Substituent effects on [R]CC(=NC)OC (loss of formaldehyde), computed (gas phase, no zero-point energy; closed-shell steps only; lowest routes found; machine-learned potential)

R = 2-hydroxyethyl: C/N=C(/CCCO)OC → C/N=C/CCCO.C=O

barrier, kcal/mol
C/N=C(/CCOC)OC → C/N=C/CCOC.C=O: 81.7 ± 0.6
C/N=C(/CCF)OC → C/N=C/CCF.C=O: 81.4 ± 0.6
C/N=C(/C)OC → C/C=N/C.C=O: 81.0 ± 0.4
C/N=C(/CCCO)OC → C/N=C/CCCO.C=O: 82.2 ± 0.6
C/N=C(/Cc1ccc(F)cc1)OC → C/N=C/Cc1ccc(F)cc1.C=O: 79.1 ± 0.9